Calculated reactions, lowest barriers found (gas phase, electronic energies; products apart; closed-shell steps only; from a machine-learned potential, ±4 kJ/mol)

reaction, barrier, reaction energy (kJ/mol)
NCCC(C(=O)O)c1ccc(Cl)cc1>>NCCCc1ccc(Cl)cc1.O=C=O  308  -18
NCCC(C(=O)O)c1ccc(Cl)cc1>>O=C(O)NCCCc1ccc(Cl)cc1  311  -43
NCCC(C(=O)O)c1ccc(Cl)cc1>>NCCC(=C(O)O)c1ccc(Cl)cc1  329  +93
NCCC(C(=O)O)c1ccc(Cl)cc1>>NCC[C@H]1C(=O)O[C@H]2CC(Cl)=CC=C12  347  +103
NCCC(C(=O)O)c1ccc(Cl)cc1>>C=N.CC(C(=O)O)c1ccc(Cl)cc1  446  +92